Addition, calculated reaction energy (gas phase, no zero-point energy; relative to separate molecules)

(reaction energy; kcal/mol)
- C=CO.CC(=O)C1=CC1 → CC(=O)[C@H]1C[C@@H]1CC=O: -61.4 ± 0.4
- COSC#CCl.N=C1C=NCO1 → CO[S+]=C=C(Cl)N1C=C([NH-])OC1: -5.0 ± 0.9
- C=CO.CC(=O)CC1=CC1 → CC(=O)CC1(CC=O)CC1: -58.7 ± 0.4
- O=C(O)CC1=CC1.O=CO → O=CO[C@H]1C[C@@H]1CC(=O)O: -38.1 ± 0.4
- BO.NC1=CC1 → BOC1(N)CC1: -38.0 ± 0.4
- CC1(C)CCP1.OC1=[BH-]C1=[SH+] → CC1(C)CC[PH2]1OC1=[BH-]C1=[SH+]: -0.3 ± 0.8
- C#N.NC1=CC1 → N=CC1(N)C=C1: -8.8 ± 0.4
- CC(=O)C1=CC1.c1ccoc1 → CC(=O)C1=C[C@H]1[C@@H]1C=COC1: -6.4 ± 0.4
- CBC.CC(=O)C1=CC1 → CB(C)C1C/C1=C(\C)O: -43.9 ± 0.6
- FC(F)C1=CC1.NO → NO[C@H]1C[C@@H]1C(F)F: -44.8 ± 0.6
- C#N.COC(=O)C1=CC1 → CO/C(O)=C1\CC1C#N: -20.9 ± 0.6
- C#CC1=CC1.S → C=C=C1CC1S: -35.2 ± 0.4
- BO.O=C(O)C1=CC1 → BOC(O)(O)C1=CC1: +5.3 ± 0.6
- C1=C(c2cccs2)C1.S → S[C@H]1C=C[C@H](C2=CC2)S1: +6.8 ± 0.6
- C1=C(C2CC2)C1.O → O[C@H]1C[C@@H]1C1CC1: -32.8 ± 0.3